Calculated relative energies of isomers, kcal/mol (gas phase, electronic energies; best shapes found; from a machine-learned potential)

C[C@@H](CO)C(=O)[C@H](N)[SiH3] < NC([SiH3])C(=O)CCCO < N[C@H]([SiH3])[C@@]1(O)C[C@H]1CO
0.0, 1.7 ± 0.6, 21.1 ± 0.6

---

C[C@H]1CC(=C=O)[C@@H](C)O1 < C[C@H]1OCC[C@H]1C=C=O < C[C@H]1O[C@@H](C)[C@@H]1C=C=O < CCOC(C)C#CC=O < CCOC(C)C1=CC1=O < C[C@H]1O[C@H](C)[C@@H]2C(O)=C21 < CCO/C(C)=C1C=C\1O
0.0, 3.4 ± 0.4, 15.2 ± 0.4, 34.2 ± 0.4, 39.3 ± 0.4, 52.5 ± 0.4, 63.1 ± 0.4

---

C[C@H]1CC[C@@H](CO)N1 < CCC(C)/N=C/CO < CC(N)CC/C=C\O < C/C=N\C(CC)CO < C=CCCC(N)CO < C[C@H]1[CH-]C[C@@H](CO)[NH2+]1
0.0, 9.2 ± 0.6, 12.5 ± 0.6, 12.8 ± 0.6, 15.0 ± 0.6, 69.7 ± 0.6

---

C[BH2-]/[NH+]=C/CS(C)(=O)=O < C=S(=O)(O)C/C=[NH+]/[BH2-]C < C[BH2-][N+]1=CCS1(C)(=O)O
0.0, 46.0 ± 0.7, 49.4 ± 0.7

---

C=CCC(=O)C(C)CC < C=CC/C(=C/C)OCC < C=C[C@]1(OCC)C[C@@H]1C < C=C[C@H]1[C@H](C)[C@H]1OCC
0.0, 20.3 ± 0.4, 27.8 ± 0.4, 29.0 ± 0.4

---

CN/C(C)=C(/S)C=S < C/N=C(C)/C(S)=C/S < C/N=C(\C)C(S)C=S < CC1=C(S)C(S)N1C
0.0, 6.5 ± 0.6, 13.2 ± 0.6, 23.8 ± 0.6

---

CO/C([SiH3])=C(/C)C(C)(C)C#N < CO[C@H]1[SiH2][C@@]1(C)C(C)(C)C#N < CC1=C([SiH3])OCN[C]C1(C)C < COC(=[SiH2])C1(C)C(=N)C1(C)C
0.0, 13.3 ± 0.8, 41.6 ± 0.8, 51.7 ± 0.8

---

C/C=C1/[SiH2]OCC1=C=S < C=CC(=C=C=S)[SiH2]OC < C/C=C1/C(=C=S)[SiH]1OC < CO[SiH2]C1=CCC1=C=S < C=C[C@H]1C#CS[Si@@H]1OC < C=C/C(C=C=S)=[SiH]\OC < C=C/C(C#CS)=[SiH]\OC
0.0, 23.7 ± 0.6, 25.5 ± 0.6, 26.1 ± 0.6, 33.6 ± 0.6, 36.8 ± 0.6, 45.1 ± 0.6

---

CCC[Si](C)(C)N(C)CS < CN(CS)CC[Si](C)(C)C < CN(CS)CCC[SiH](C)C
0.0, 16.2 ± 0.7, 25.8 ± 0.7

---

C=CC(F)(CC)C(=N)O < C=CC(F)(/C=N\O)CC < C=CC(F)(CC)CN=O < CC[C@@]1(F)[C@@H](C)[C@H]1N=O < C=CC(F)([C]NO)CC
0.0, 46.5 ± 0.6, 58.4 ± 0.6, 61.6 ± 0.6, 77.8 ± 0.6